Easiest reactions found, calculated (gas phase, electronic energies; reactants and products apart; from a machine-learned potential, ±0.8 kcal/mol)

**C#CCOS(=O)(=O)OC.[N-]=[N+]=N**

| product | barrier (kcal/mol) | reaction energy (kcal/mol) | kind |
|---|---|---|---|
| COS(=O)(=O)OCc1cnn[nH]1 | 18.6 | -70.2 | [3+2] cycloaddition |
| COS(=O)(=O)OCc1c[nH]nn1 | 20.3 | -67.9 | [3+2] cycloaddition |
| COS(=O)(=O)OCC1=CN1.N#N | 42.5 | -29.2 |  |
| C=C(COS(=O)(=O)OC)N=[N+]=[N-] | 51.3 | -38.3 | addition |
| COS(=O)(=O)OC/C=C/N=[N+]=[N-] | 56.4 | -37.5 | addition |
| C#CCOS1(=O)(OC)NN=NO1 | 67.3 | 58.3 | [3+2] cycloaddition |